Computed reactions, easiest found (gas phase, electronic energies; reactants and products apart)

reaction, barrier, reaction energy (kcal/mol)
C=C(S)O/C(=C/C)OC >> C=C=S.CCC(=O)OC  17.8 ± 0.6  -13.5 ± 0.6
C=C(S)O/C(=C/C)OC >> C/C=C(/O)OC.C=C=S  42.4 ± 0.6  15.6 ± 0.6
C=C(S)O/C(=C/C)OC >> C/C=C(\OC)OC(C)=S  48.8 ± 0.6  -12.9 ± 0.6
C=C(S)O/C(=C/C)OC >> C=C(S)C(C)C(=O)OC  55.0 ± 0.6  -36.3 ± 0.6
C=C(S)O/C(=C/C)OC >> C.C=CC(=O)OC(=C)S  57.8 ± 2.1  -14.1 ± 0.6
C=C(CS)N(O)[SiH3] >> C=C(CS)N[SiH2]O  35.9 ± 2.1  -86.4 ± 0.5
C=C(CS)N(O)[SiH3] >> CC1(N(O)[SiH3])CS1  36.8 ± 0.5  -3.3 ± 0.5
C=C(CS)N(O)[SiH3] >> OC/C(CS)=N\[SiH3]  48.8 ± 0.5  -36.4 ± 0.5
C=C(CS)N(O)[SiH3] >> OC/C(CS)=N/[SiH3]  50.9 ± 0.5  -38.7 ± 0.5
C=C(CS)N(O)[SiH3] >> C=C(CS)[N-][SiH2][OH2+]  66.3 ± 0.5  -29.7 ± 0.5
CS(=O)/C=C\[N+](=O)[O-].[SiH4] >> C[S+]([CH-]C[N+](=O)[O-])O[SiH3]  32.0 ± 0.6  -36.3 ± 0.6
CS(=O)/C=C\[N+](=O)[O-].[SiH4] >> CS(=O)C/C=[N+](/[O-])O[SiH3]  34.5 ± 0.6  -46.1 ± 0.6
CS(=O)/C=C\[N+](=O)[O-].[SiH4] >> CS(=O)([SiH3])=CC[N+](=O)[O-]  43.2 ± 0.7  4.1 ± 0.7
CS(=O)/C=C\[N+](=O)[O-].[SiH4] >> CS(=O)C/C=[N+](\[O-])O[SiH3]  49.4 ± 0.6  -48.1 ± 0.7
C#N.N#C/C=C\[N+](=O)[O-] >> N#CC=C=[N+]([O-])OC=N  51.0 ± 0.6  32.3 ± 0.6
C#N.N#C/C=C\[N+](=O)[O-] >> N#CC(C=C=N)[N+](=O)[O-]  62.7 ± 0.6  -2.1 ± 0.6